Addition, calculated barrier and reaction energy (electronic energies, gas phase; relative to separate molecules; closed-shell steps only; from a machine-learned potential)

(barrier, reaction energy; kcal/mol)
- CBC.CC(=O)CC[Si](C)(C)Cl → CB(C)OC(C)CC[Si](C)(C)Cl: 4.6 ± 0.8, -51.1 ± 0.8
- BO.C[Si](C)(Cl)Cc1ccc(N)cc1 → C[Si](C)(Cl)C[C@H]1C=CC(N)=C[C@@H]1BO: 37.1 ± 1.0, +3.3 ± 1.0
- Br.C[Si](C)(Cl)Cc1ccc(Cl)cc1 → C[Si](C)(Cl)CC1=CC=C(Cl)C(Br)C1: 41.7 ± 0.9, +9.8 ± 0.9
- C=CO.C[Si](C)(Cl)CCO → CC(O)OCC[Si](C)(C)Cl: 45.8 ± 0.7, -23.1 ± 0.7
- C=CO.C[Si](C)(Cl)CO → C[Si](C)(Cl)COCCO: 62.0 ± 0.6, -13.3 ± 0.6
- C[Si](C)(Cl)CCC(=O)O.P → C[Si](C)(Cl)CCC(O)OP: 68.2 ± 0.7, -0.9 ± 0.7
- C=CO.C[Si](C)(Cl)CC(F)(F)F → C[C@H](O)C[Si@](C)(Cl)CC(F)(F)F: 73.0 ± 0.8, -20.9 ± 0.8
- C=P.C[Si](C)(Cl)Cc1ccncc1 → C[Si](C)(Cl)C(CP)c1ccncc1: 81.2 ± 1.0, -22.4 ± 0.9
- C#N.C[Si](C)(Cl)CC(=O)O → C[Si](Cl)(CC=N)CC(=O)O: 85.3 ± 2.1, -6.8 ± 0.7
- C=CC=C.C[Si](C)(Cl)CCCO → C=C[C@H](C)[C@H](O)CC[Si](C)(C)Cl: 92.4 ± 0.9, -23.4 ± 0.8